Easiest reactions found, calculated (gas phase, electronic energies; reactants and products apart; closed-shell steps only; from a machine-learned potential)

Start: C(/Cc1ccccc1)=N/COc1ccccc1

| product | barrier (kJ/mol) | reaction energy (kJ/mol) | kind |
|---|---|---|---|
| C=N[C@H](Cc1ccccc1)[C@H]1C=CC=CC1=O | 176 ± 5 | 37 ± 5 | [3,3] sigmatropic shift |

* * *

Start: CC(C)CCCCC=[N+]=[N-]

| product | barrier (kJ/mol) | reaction energy (kJ/mol) | kind |
|---|---|---|---|
| CC(C)CCC1CC=NN1 | 201 ± 3 | -69 ± 3 |  |
| CC(C)CCC/C=C\N=N | 233 ± 3 | 11 ± 3 | [1,4] hydrogen shift |
| CC(C)CC1CCC=NN1 | 234 ± 3 | -74 ± 3 |  |
| C#[N+][NH-].C=CCCC(C)C | 261 ± 3 | 200 ± 3 |  |
| CC(C)CCN1CCC=N1 | 376 ± 3 | -53 ± 3 |  |

* * *

Start: C=NCCC(C)=O.NN

| product | barrier (kJ/mol) | reaction energy (kJ/mol) | kind |
|---|---|---|---|
| CC(=O)CCNCNN | 188 ± 3 | -70 ± 3 | addition |

* * *

Start: C=C(C)C1C=COC=C1

| product | barrier (kJ/mol) | reaction energy (kJ/mol) | kind |
|---|---|---|---|
| C[C@]12C[C@@H]3OC=C[C@H]1[C@@H]32 | 287 ± 8 | 48 ± 2 |  |
| C=C(C)C1=C[C@H]2O[C@H]2C1 | 323 ± 2 | 28 ± 2 |  |
| C=C(C)[C@H]1[C@H]2C=CO[C@H]21 | 444 ± 9 | 60 ± 2 |  |

* * *

Start: OCC1=C[SiH2]CCO1

| product | barrier (kJ/mol) | reaction energy (kJ/mol) | kind |
|---|---|---|---|
| C1C[SiH2]CC2(CO2)O1 | 262 ± 2 | 48 ± 2 |  |
| C=C[SiH2]CC(=O)CO | 280 ± 2 | -1 ± 2 |  |
| C=C[SiH2]/C=C(\O)CO | 319 ± 2 | 49 ± 2 |  |

* * *

Start: BC.C=NCC(C)C

| product | barrier (kJ/mol) | reaction energy (kJ/mol) | kind |
|---|---|---|---|
| C=NC(BC)C(C)C.[H][H] | 110 ± 2 | 13 ± 2 |  |
| C=[NH+]C([BH2-]C)C(C)C | 291 ± 2 | 15 ± 2 |  |

* * *

Start: C#N.C=NCC(C)(C)C

| product | barrier (kJ/mol) | reaction energy (kJ/mol) | kind |
|---|---|---|---|
| CC(C)(C)/C=N/CC=N | 143 ± 3 | -53 ± 3 | addition |
| C=NC/N=C/C(C)(C)C | 158 ± 3 | -24 ± 3 | addition |
| CC(C)(C)/C=N\CC=N | 169 ± 3 | -25 ± 3 | addition |
| C=NC/N=C\C(C)(C)C | 187 ± 3 | 5 ± 3 | addition |
| CC1(C)CCN(C=N)C1 | 277 ± 3 | -126 ± 3 |  |

* * *

Start: NC(=O)CCCCOP(=O)(O)O

| product | barrier (kJ/mol) | reaction energy (kJ/mol) | kind |
|---|---|---|---|
| NC(=O)CCCC[OH+]P(=O)([O-])O | 197 ± 4 | 100 ± 4 | [1,3] hydrogen shift |
| NC(=O)CCCCOP(=O)([O-])[OH2+] | 212 ± 4 | 153 ± 4 | [1,3] hydrogen shift |
| N=C(O)CCCCOP(=O)(O)O | 213 ± 4 | 68 ± 4 | [1,3] hydrogen shift |
| NC(=O)CC1CCOP1(O)(O)O | 258 ± 4 | 118 ± 4 |  |
| N/C(O)=C/CCCOP(=O)(O)O | 318 ± 4 | 105 ± 4 | [1,3] hydrogen shift |
| N.O=C=CCCCOP(=O)(O)O | 339 ± 4 | 178 ± 4 | loss of ammonia |
| CCCCOP(=O)(O)O.N=C=O | 387 ± 4 | 87 ± 4 | loss of isocyanic acid |